Substituent effects on [R]C(N)C(=O)NC, computed (gas phase, no zero-point energy; products apart; closed-shell steps only; lowest routes found; machine-learned potential, ±0.7 kcal/mol)

R = 2-oxopropyl: CNC(=O)C(N)CC(C)=O → CC(=O)CCN.CN=C=O

| R | barrier relative to R = H (kcal/mol) | reaction energy (kcal/mol) |
|---|---|---|
| vinyl | -6.0 | 21.1 |
| 2-hydroxyethyl | -6.0 | 19.4 |
| trifluoromethoxy | -5.8 | 16.9 |
| 4-chlorophenyl | -5.8 | 21.7 |
| tert-butyl | -5.5 | 19.9 |
| 4-aminophenyl | -5.4 | 20.6 |
| ethyl | -5.2 | 22.4 |
| dimethylphosphino | -5.2 | 24.0 |
| cyclobutyl | -4.8 | 22.9 |
| 2-furyl | -4.7 | 20.4 |
| methyl | -4.6 | 22.6 |
| phenyl | -4.6 | 21.8 |
| propargyl | -4.2 | 20.5 |
| 2-thienyl | -3.8 | 21.6 |
| methoxymethyl | -3.5 | 22.1 |
| 4-(trifluoromethyl)phenyl | -3.3 | 21.5 |
| 4-pyridyl | -3.2 | 21.5 |
| hydroxymethyl | -3.1 | 23.2 |
| cyclopropyl | -3.0 | 22.3 |
| methoxycarbonyl | -3.0 | 20.0 |
| fluoromethyl | -2.7 | 22.0 |
| 4-methoxyphenyl | -2.6 | 22.0 |
| methylthio | -2.1 | 20.0 |
| chloro | -1.5 | 18.2 |
| H | 0.0 | 21.6 |
| dimethylamino | 0.4 | 22.8 |
| carboxymethyl | 1.4 | 22.0 |
| 2-oxopropyl | 1.9 | 23.5 |
| allyl | 2.7 | 23.3 |
| silyl | 3.6 | 22.8 |
| 4-fluorophenyl | 5.1 | 21.6 |
| trimethylsilyl | 6.2 | 24.9 |
(R = H: 93.7 kcal/mol)